[4+2] cycloaddition, calculated (electronic energies, gas phase; relative to separate molecules; machine-learned potential, ±4 kJ/mol)

barrier, reaction energy in kJ/mol
C#CCF.Oc1ccccc1>>OC1=C[C@@H]2C=C[C@H]1C(CF)=C2  154  -34
C#CCC(=O)OC(C)=O.c1ccoc1>>C#CC[C@@]1(OC(C)=O)O[C@@H]2C=C[C@H]1O2  142  37
FCc1ccccc1.c1c[nH]cn1>>FCC1=C[C@@H]2C=C[C@H]1[C@@H]1N=CN[C@H]21  179  68
C=CC(=C)OC.CC(=O)CCF>>COC1=CCC(C)(CCF)OC1  156  -82
FCc1ccco1.c1ccoc1>>FC[C@@]12OC=C[C@@H]1[C@H]1C=C[C@@H]2O1  135  5
C=P.FCCc1ccccc1>>FCCC1=C[C@@H]2C=C[C@H]1CP2  78  -32
CC(=O)CCF.c1ccncc1>>C[C@@]1(CCF)O[C@@H]2C=C[C@H]1N=C2  188  87
C=CN(C)C.FCOc1ccccc1>>CN(C)[C@@H]1C[C@@H]2C=C[C@H]1C=C2OCF  176  36
FCc1ccco1.c1ccncc1>>FCC1=C[C@@H]2[C@H]3C=C[C@H](N=C3)[C@@H]2O1  156  38
C=COC.COc1ccc(CF)cc1>>COC1=C[C@@H]2C[C@@H](OC)[C@H]1C=C2CF  165  2